Calculated reactions, lowest barriers found (electronic energies, gas phase; relative to separate molecules; ±2 kJ/mol)

{
  "reactant": "COC(=O)/C=C/CCO.c1ccoc1",
  "reactions_kj_mol": [
    {
      "product": "COC(=O)[C@H](/C=C\\CO)[C@@H]1C=COC1",
      "barrier": 171,
      "reaction_energy": -13,
      "type": "addition"
    }
  ]
}